Easiest reactions found, calculated (gas phase, no zero-point energy; reactants and products apart; ±0.3 kcal/mol)

O=CCCl.S

| product | reaction energy (kcal/mol) | barrier (kcal/mol) | kind |
|---|---|---|---|
| OC(S)CCl | -14.2 | 36.9 | addition |
| Cl.SC1CO1 | 18.9 | 55.5 |  |
| O=C(S)CCl.[H][H] | 4.9 | 62.7 |  |
| CCl.O=CS | -4.4 | 65.9 |  |